Calculated relative energies of isomers, eV (electronic energies, gas phase; best shapes found; ±0.02 eV)

CC(=O)C(C)(C)CP < CC(=O)C(P)C(C)C < CC1(C)[C@H](P)[C@@]1(C)O
0.00, 0.01, 0.85